Computed barriers and reaction energies (electronic energies, gas phase; closed-shell steps only)

COc1ccc(/C=[CH:1]/Cl)[cH:2]c1>>COC1=C[C@@H:2]2C(=C[C@H:1]2Cl)C=C1
formed C1-C2
Ea = 57 ± 1 kcal/mol, energy change +39 ± 1 kcal/mol

COc1c[cH:3]c(/[CH:1]=[CH:2]/Cl)c[cH:4]1>>COC1=C[C@H:3]2C3=C[C@@H:4]1[C@@H:2](Cl)[C@H:1]32
formed C1-C3, C2-C4
Ea = 113 ± 1 kcal/mol, energy change +101 ± 2 kcal/mol